Calculated reactions and barriers (electronic energies, gas phase; reactants and products apart; closed-shell steps only; machine-learned potential)

C1=CC=C([P:2]([OH:1])[F:3])N=1 → C1=CC=C([P:2]=[O:1])N=1.[FH:3] (loss of hydrogen fluoride): broken O1-H4, P2-F3; formed F3-H4; energy change 35.1 ± 2.1 kcal/mol, activation energy 47.5 ± 2.1 kcal/mol

CO[C@](C)(F)[C@@:1](C)([Br:2])[PH:3]C → COC(C)(F)[C:1](C)=[PH:3](C)[Br:2] ([1,2] shift of a group): broken C1-Br2; formed Br2-P3; energy change 7.2 ± 0.7 kcal/mol, activation energy 37.3 ± 0.8 kcal/mol

CO[C@:1](C)([F:2])[C@@:3](C)(Br)[PH:4]C → CO/[C:1](C)=[C:3](/C)Br.C[PH:4][F:2] (fragmentation): broken C1-F2, C3-P4; formed F2-P4; energy change 11.2 ± 0.7 kcal/mol, activation energy 59.0 ± 0.7 kcal/mol

CP[C@](C)(Br)[C@@:2](F)([O:1]C)[CH3:3] → CPC(C)(Br)[C:2](F)=[CH2:3].C[OH:1] (loss of methanol): broken O1-C2, C3-H4; formed O1-H4; energy change 25.7 ± 0.7 kcal/mol, activation energy 77.3 ± 0.7 kcal/mol

C=N[CH:4](C)[CH2:3][O:2]C#[CH:1] → C(=[CH2:1])=[O:2].C=N[C:4](C)=[CH2:3] (loss of ketene): broken O2-C3, C4-H5; formed C1-H5; energy change -19.7 ± 0.6 kcal/mol, activation energy 35.3 ± 0.6 kcal/mol

C[CH:4](N=[CH2:5])[CH2:3]O[C:2]#[CH:1] → C/[CH:4]=N/[CH2:5]/[CH:1]=[C:2]1/O[CH2:3]1 (rearrangement): broken C3-C4; formed C1-C5, C2-C3; energy change -11.6 ± 0.6 kcal/mol, activation energy 66.6 ± 0.6 kcal/mol

C#COC[CH:1]([CH3:2])[N:3]=C → C#COC[CH:1]=[CH2:2].C=[NH:3] (fragmentation): broken C1-N3, C2-H4; formed N3-H4; energy change 25.5 ± 0.6 kcal/mol, activation energy 71.2 ± 0.6 kcal/mol

C=NC(CO[C:2]#[CH:1])[CH3:3] → C=NC1CO[C:2](=[CH2:1])[CH2:3]1 (rearrangement): broken C3-H4; formed C1-H4, C2-C3; energy change -41.6 ± 0.6 kcal/mol, activation energy 73.2 ± 2.1 kcal/mol

C=C(C)C1=C(/C=C\C)[CH2:1][O:2]1 → C=C(C)C(C(/C=C\C)=[CH2:1])=[O:2] (ring opening): broken C1-O2; energy change -18.6 ± 0.4 kcal/mol, activation energy 30.0 ± 0.4 kcal/mol

C=C(C)[C:1]1=C(/C=C\[CH3:2])CO1 → C=C(C)[CH:1]1OC/C1=C/C=[CH2:2] ([1,5] hydrogen shift): broken C2-H3; formed C1-H3; energy change 6.0 ± 0.4 kcal/mol, activation energy 44.4 ± 0.4 kcal/mol

C=C(C)[C:1]1=[C:2](/C=C\C)[CH2:3][O:4]1 → C=C(C)[C:1]#[C:2]/C=C\C.[CH2:3]=[O:4] (retro-[2+2] cycloaddition): broken C1-O4, C2-C3; energy change 23.6 ± 0.4 kcal/mol, activation energy 76.6 ± 2.0 kcal/mol

C=C(C)C1=[C:1](/C=C\[CH3:2])[CH2:3]O1 → C=C(C)C(O[CH3:3])=[C:1]=CC=[CH2:2] (rearrangement): broken C1-C3, C2-H4; formed C3-H4; energy change 12.5 ± 0.4 kcal/mol, activation energy 77.5 ± 0.4 kcal/mol

C=C(Br)[C:1](OC1CC1)([NH2:2])[OH:3] → C=C(Br)[C:1](OC1CC1)=[O:3].[NH3:2] (loss of ammonia): broken C1-N2, O3-H4; formed N2-H4; energy change -1.8 ± 0.7 kcal/mol, activation energy 41.4 ± 0.7 kcal/mol

C=C(Br)[C:1](O)([NH2:2])[O:3]C1CC1 → C1CC1[OH:3].C=C(Br)[C:1](O)=[NH:2] (fragmentation): broken C1-O3, N2-H4; formed O3-H4; energy change 8.9 ± 0.7 kcal/mol, activation energy 49.4 ± 0.7 kcal/mol

C=C(Br)[C:1](OC1CC1)([NH2:2])[OH:3] → C=C(Br)[C:1](OC1CC1)=[NH:2].[OH2:3] (loss of water): broken C1-O3, N2-H4; formed O3-H4; energy change 9.6 ± 0.7 kcal/mol, activation energy 52.3 ± 0.7 kcal/mol

NC(OC1CC1)([C:2](Br)=[CH2:1])[OH:3] → N[C@@]1(OC2CC2)[C@:2](Br)([CH3:1])[O:3]1 (rearrangement): broken O3-H4; formed C1-H4, C2-O3; energy change 7.7 ± 0.7 kcal/mol, activation energy 70.0 ± 0.7 kcal/mol

C=C/C(C(O)=[CH2:1])=[C:2](\C)[SiH3:3] → C=CC1=C(O)[CH2:1][SiH2:3][CH:2]1C (rearrangement): broken Si3-H4; formed C1-Si3, C2-H4; energy change -26.6 ± 0.6 kcal/mol, activation energy 47.7 ± 0.6 kcal/mol

C=C/C(C(O)=[CH2:1])=C(\C)[SiH3:2] → C=C/C(C(C)=[SiH2:2])=C(/O)[CH3:1] ([1,5] hydrogen shift): broken Si2-H3; formed C1-H3; energy change 17.7 ± 0.6 kcal/mol, activation energy 53.1 ± 0.7 kcal/mol

C/C(=N/[NH:2]C=[CH2:1])C1CCC1 → C/C(=N/[N:2]=C/[CH3:1])C1CCC1 ([1,3] hydrogen shift): broken N2-H3; formed C1-H3; energy change -8.8 ± 0.7 kcal/mol, activation energy 58.9 ± 0.7 kcal/mol

C=CN/N=C(/C)[CH:1]1C[CH2:2][CH2:3]1 → C=CN/N=C(/C)[C:1](C[CH3:2])=[CH2:3] (rearrangement): broken C1-H4, C2-C3; formed C2-H4; energy change -6.3 ± 0.7 kcal/mol, activation energy 80.6 ± 2.1 kcal/mol

C/[C:4](=N/[NH:3][CH:2]=[CH2:1])C1CCC1 → C[CH:4](N=[NH:3])C1CCC1.[CH:1]#[CH:2] (loss of acetylene): broken C1-H5, C2-N3; formed C4-H5; energy change 43.8 ± 0.7 kcal/mol, activation energy 83.7 ± 0.7 kcal/mol

C1NCOCO1.CC1O[CH:1]=C1[OH:2] → C1NCOCO1.CC1O[CH2:1]C1=[O:2] (hydrogen shift, carried by another molecule): broken O2-H3; formed C1-H3; energy change -19.2 ± 0.8 kcal/mol, activation energy 48.5 ± 0.9 kcal/mol

C1N[CH2:1]OCO1.CC1C(O)=[CH:3][O:2]1 → C[C@@H](/C(O)=[CH:3]\[C@H:1]1NCOCO1)[OH:2] (two become one): broken C1-H4, O2-C3; formed C1-C3, H4-O2; energy change -46.1 ± 0.8 kcal/mol, activation energy 98.0 ± 0.8 kcal/mol

Cn1c(N)c[o:1][c:2]1=[NH:3] → CN(/C(N)=C\[OH:1])[C:2]#[N:3] (rearrangement): broken O1-C2, N3-H4; formed O1-H4; energy change 16.8 ± 0.6 kcal/mol, activation energy 54.5 ± 0.6 kcal/mol

C[n:1]1c([NH2:2])coc1=N → C[NH+:1]1C(=N)OC=C1[NH-:2] ([1,3] hydrogen shift): broken N2-H3; formed N1-H3; energy change 49.2 ± 0.6 kcal/mol, activation energy 73.9 ± 0.6 kcal/mol

Cn1c([NH2:1])[cH:2][o:3]c1=N → CN(C(=N)[OH:3])C1=[C-:2][NH2+:1]1 (rearrangement): broken C2-O3, C2-H4; formed N1-C2, O3-H4; energy change 76.0 ± 0.6 kcal/mol, activation energy 86.9 ± 0.6 kcal/mol

Cn1c([NH2:1])coc1=[NH:2] → Cn1c([NH-:1])coc1=[NH2+:2] ([1,5] hydrogen shift): broken N1-H3; formed N2-H3; energy change 23.9 ± 0.6 kcal/mol, activation energy 104.4 ± 0.6 kcal/mol

CCO[CH2:4][CH:3](C)[N:2]=C=[CH2:1] → C([CH3:1])#[N:2].CCO/[CH:4]=[CH:3]\C (fragmentation): broken N2-C3, C4-H5; formed C1-H5; energy change -9.5 ± 0.6 kcal/mol, activation energy 40.8 ± 0.7 kcal/mol

CCOC[CH:3]([N:2]=C=[CH2:1])[CH3:4] → C([CH3:1])#[N:2].CCOC[CH:3]=[CH2:4] (fragmentation): broken N2-C3, C4-H5; formed C1-H5; energy change -4.5 ± 0.6 kcal/mol, activation energy 41.4 ± 0.7 kcal/mol

CCO[CH2:4][CH:3](C)[N:2]=C=[CH2:1] → C([CH3:1])#[N:2].CCO/[CH:4]=[CH:3]/C (fragmentation): broken N2-C3, C4-H5; formed C1-H5; energy change -10.6 ± 0.6 kcal/mol, activation energy 41.7 ± 0.7 kcal/mol

CC(C[O:3][CH2:4]C)N=[C:2]=[CH2:1] → CC1C[O:3][C:2]([CH2:1][CH2:4]C)=N1 (rearrangement): broken O3-C4; formed C1-C4, C2-O3; energy change -40.4 ± 0.6 kcal/mol, activation energy 69.8 ± 2.1 kcal/mol

CCOC[CH:2](N=C=[CH2:1])[CH3:3] → CCOC/[CH:2]=N\C#[CH:1].[CH4:3] (loss of methane): broken C1-H4, C2-C3; formed C3-H4; energy change 32.8 ± 0.6 kcal/mol, activation energy 101.8 ± 0.6 kcal/mol

O=C=C=C(N=O)N1[O:1][O:2]1 → O=C=C=C(N=O)[N+](=[O:1])[O-:2] (ring opening): broken O1-O2; energy change -70.7 ± 2.1 kcal/mol, activation energy 15.2 ± 2.1 kcal/mol

C=C(F)[CH:1]=[O:2].SCC(=[O:3])[OH:4] → C=C(F)[CH:1]([OH:2])[O:3]C(CS)=[O:4] (addition): broken O4-H5; formed C1-O3, O2-H5; energy change -10.1 ± 0.7 kcal/mol, activation energy 10.2 ± 0.7 kcal/mol

O=C[C:2](F)=[CH2:1].SCC(=[O:3])[OH:4] → O=C[C:2](F)([CH3:1])[O:3]C(CS)=[O:4] (addition): broken O4-H5; formed C1-H5, C2-O3; energy change -19.8 ± 0.7 kcal/mol, activation energy 34.8 ± 0.7 kcal/mol

C=C(F)[CH:1]=[O:2].OC(=[O:3])[CH2:4]S → C=C(F)[CH:1]([OH:2])[O:3]/C(O)=[CH:4]\S (addition): broken C4-H5; formed C1-O3, O2-H5; energy change 12.6 ± 0.7 kcal/mol, activation energy 36.9 ± 0.7 kcal/mol

O=[CH:2]C(F)=[CH2:1].O[C:4](CS)=[O:3] → O=[C:2]=C(F)[CH2:1][C:4](O)(CS)[OH:3] (addition): broken C2-H5; formed C1-C4, H5-O3; energy change 9.6 ± 0.7 kcal/mol, activation energy 58.7 ± 0.7 kcal/mol